[R]CN(C)C(C)=O (loss of acetaldehyde): computed barriers for 21 substituents R (gas phase, no zero-point energy; products apart; closed-shell steps only; lowest routes found; machine-learned potential, ±0.6 kcal/mol)

R = ethyl: CCCN(C)C(C)=O → C=NCCC.CC=O

| R | barrier (kcal/mol) | reaction energy (kcal/mol) |
|---|---|---|
| propargyl | 93.0 | 38.3 |
| difluoromethyl | 89.7 | 38.5 |
| ethyl | 90.5 | 37.6 |
| methyl | 91.4 | 37.6 |
| chloromethyl | 89.8 | 38.4 |
| fluoro | 92.4 | 38.2 |
| methoxy | 93.2 | 38.4 |
| carboxymethyl | 90.8 | 37.5 |
| dimethylamino | 92.0 | 38.7 |
| cyclopropyl | 90.2 | 38.3 |
| fluoromethyl | 90.0 | 38.4 |
| hydroxy | 88.0 | 41.3 |
| trimethylsilyl | 89.4 | 36.5 |
| cyanomethyl | 89.9 | 38.8 |
| methoxymethyl | 93.1 | 38.7 |
| bromo | 92.3 | 38.4 |
| methylthio | 90.6 | 39.8 |
| tert-butyl | 89.1 | 37.1 |
| amino | 92.3 | 38.6 |
| 2-oxopropyl | 95.1 | 38.5 |
| trifluoromethoxy | 90.0 | 38.0 |